[R]C=COCC=C ([1,4] hydrogen shift): computed barriers against R (electronic energies, gas phase; closed-shell steps only; lowest routes found)

R = cyano: C=CCO/C=C/C#N → C=C[CH-]/[O+]=C\CC#N

R,barrier / kcal/mol,reaction energy / kcal/mol
fluoro,52.5 ± 0.5,32.2 ± 0.5
hydroxy,53.2 ± 0.3,34.6 ± 0.3
aminomethyl,55.8 ± 0.6,38.0 ± 0.6
trimethylsilyl,56.7 ± 0.7,38.9 ± 0.7
methoxymethyl,57.6 ± 0.4,38.1 ± 0.4
cyano,58.4 ± 0.6,42.1 ± 0.6